Calculated reactions, lowest barriers found (electronic energies, gas phase; reactants and products apart; closed-shell steps only; machine-learned potential)

**CS/C(C)=N/SO**

| product | barrier (kcal/mol) | reaction energy (kcal/mol) | kind |
|---|---|---|---|
| CS/C(C)=[NH+]/S[O-] | 37 ± 1 | 19 ± 1 | [1,3] hydrogen shift |
| CC(=S)N(C)SO | 61 ± 1 | -1 ± 1 | [1,3] shift of a group |

**C=C1C(=O)C1N.NCNCCO**

| product | barrier (kcal/mol) | reaction energy (kcal/mol) | kind |
|---|---|---|---|
| CC1=C(O)C1N.N=CNCCO | 26 ± 1 | -15 ± 1 |  |
| NCN[C@H](CO)CC1=C(O)[C@@H]1N | 63 ± 1 | -18 ± 1 | addition |

**C[C@H]1[C@H]2C[C@@H]1N[C@H]2C**

| product | barrier (kcal/mol) | reaction energy (kcal/mol) | kind |
|---|---|---|---|
| C[C@@H]1[C@H](C)C=N[C@H]1C | 63 ± 1 | -24 ± 1 |  |

**NN(S)C#CO**

| product | barrier (kcal/mol) | reaction energy (kcal/mol) | kind |
|---|---|---|---|
| NN=C=C(O)S | 32 ± 2 | -35 ± 1 | [1,3] shift of a group |
| [NH3+]N([S-])C#CO | 33 ± 1 | 25 ± 1 | [1,3] hydrogen shift |
| NN=C=C=O.S | 41 ± 2 | -23 ± 1 | loss of hydrogen sulfide |
| N.O=C=C=NS | 47 ± 1 | -24 ± 1 | loss of ammonia |
| N=[N+](S)/[C-]=C/O | 48 ± 1 | 6 ± 1 | [1,4] hydrogen shift |